Loss of ketene, calculated barrier and reaction energy (electronic energies, gas phase; products apart; closed-shell steps only; ±0.5 kcal/mol)

(barrier, reaction energy; kcal/mol)
- C=C(O)NC(=O)O → C=C=O.N=C(O)O: 33, 34
- C=C(O)OC1CCCN1 → C=C=O.OC1CCCN1: 43, 14
- C=COC1C=C(Cl)CC1 → C=C=O.ClC1C=CCC1: 52, 6
- C=C(O)NC(=O)O → C=C=O.NC(=O)O: 57, 15
- CC(=O)OC=N → C=C=O.NC=O: 64, 20
- CC(=O)C/C(F)=C/CCBr → C=C(F)CCCBr.C=C=O: 69, 27
- C=C(C)C(=O)C(C)=O → C=C=O.CC(C)=C=O: 80, 31
- C=C(COC(C)=O)OC → C=C(CO)OC.C=C=O: 82, 41
- C=C(C)C(=O)C(C)=O → C=C(C)C=O.C=C=O: 85, 26